Lowest calculated barriers found (electronic energies, gas phase; reactants and products apart; closed-shell steps only; from a machine-learned potential)

product, barrier, reaction energy (kcal/mol)

CC1NNC(=N)O1
C/C=N/NC(=N)O	37.9 ± 0.5	-1.0 ± 0.5
C=CNNC(=N)O	54.2 ± 0.5	10.0 ± 0.5
CC(O)NNC#N	73.4 ± 0.5	14.1 ± 0.5
CC(O)NN=C=N	82.0 ± 0.5	19.2 ± 0.5

C=C(C)C1C=C1.[S-]C1=NC[O+]=C1
C=C(C)[C@@H]1C[C@H]1[C@@H]1OC=NC1=S	4.1 ± 0.8	-86.8 ± 0.9
CC(C)(C1C=C1)C1OC=NC1=S	12.4 ± 1.0	-59.6 ± 0.9
C=C(C)C1C=C1.Sc1cocn1	13.6 ± 1.0	-36.5 ± 0.9

CC/C=C(/CCC)C(C)C
C=C.C=C(CCC)C(C)C	61.0 ± 0.4	24.7 ± 0.4
C.C/C=C(\C=C\C)CCC	83.8 ± 0.4	13.7 ± 0.4

C#CC(O)PS.OC1CBPC1
C=C(O[C@@H]1CBPC1)[C@H](O)PS	48.3 ± 0.8	-36.1 ± 0.8